Loss of hydrogen cyanide, calculated barrier and reaction energy (gas phase, no zero-point energy; products apart; closed-shell steps only; from a machine-learned potential, ±0.6 kcal/mol)

barrier, reaction energy in kcal/mol
N=CO[SiH]=[PH]1C=N1>>C#N.N=CO[Si]#[PH2]  12  -26
C=NO/C(P)=N/CC>>C#N.CCNC(=O)P  27  -46
CNC#CN(C=N)OC>>C#N.CNC=C=NOC  33  -4
C=CC(N)(CS)N=C>>C#N.C/C=C(\N)CS  39  -3
C=NC1CCC(=S)C1=O>>C#N.OC1=CCCC1=S  43  -4
C=NC1N=CCO1>>C#N.C1=NCCO1  45  -2
C=NC/C(F)=C(\C)C(C)N>>C#N.C=C(F)[C@@H](C)[C@H](C)N  45  0
C=NC(=C=C(C)F)C(C)C=N>>C#N.C[C@H](C#C[C@@H](C)F)C=N  47  +3
C=CC#CN=C=CN=C>>C#CNC#CC=C.C#N  53  +16
N=CO[SiH]=[PH]1C=N1>>C#N.O[SiH]=[PH]1C=N1  63  +10
C=NC(=C=C(C)F)C(C)C=N>>C#N.C=NC(=C=C(C)F)CC  101  +8
C[C@H](C=N)[C@@H](C)CCl>>C#N.CCC(C)CCl  105  +8